Lowest calculated barriers found (gas phase, electronic energies; reactants and products apart; machine-learned potential)

**C#N.NC1=CC1**
→ N=CC1CC1=N: Ea = 0.99 ± 0.02 eV   ΔE = -1.03 ± 0.02 eV  (addition)
→ N=CC1C=C1N: Ea = 1.00 ± 0.02 eV   ΔE = -0.57 ± 0.02 eV  (addition)
→ N=CC1(N)C=C1: Ea = 1.52 ± 0.02 eV   ΔE = -0.38 ± 0.02 eV  (addition)
→ N[C@]12C[C@H]1C=N2: Ea = 2.02 ± 0.09 eV   ΔE = -0.54 ± 0.02 eV  ([2+2] cycloaddition)
→ N=CNC1=CC1: Ea = 2.56 ± 0.02 eV   ΔE = -0.56 ± 0.02 eV  (addition)


**Cc1ccc(C2=CC2)cc1.F**
→ Cc1ccc(C2(F)CC2)cc1: Ea = 1.72 ± 0.03 eV   ΔE = -1.39 ± 0.03 eV  (addition)
→ CC1=CC(F)C(=C2CC2)C=C1: Ea = 2.00 ± 0.03 eV   ΔE = +0.21 ± 0.03 eV  (addition)
→ CC1=CC=C(C2=CC2)CC1F: Ea = 2.65 ± 0.03 eV   ΔE = +0.74 ± 0.03 eV  (addition)
→ CC1=CCC(F)(C2=CC2)C=C1: Ea = 2.75 ± 0.03 eV   ΔE = +1.07 ± 0.03 eV  (addition)
→ C[C@H]1C=CC(C2=CC2)=C[C@@H]1F: Ea = 2.78 ± 0.03 eV   ΔE = +0.93 ± 0.03 eV  (addition)
→ CC1=C[C@H](F)[C@@H](C2=CC2)C=C1: Ea = 2.79 ± 0.03 eV   ΔE = +1.10 ± 0.03 eV  (addition)
→ CC1=CC/C(=C2\CC2F)C=C1: Ea = 3.06 ± 0.04 eV   ΔE = +0.39 ± 0.03 eV  (addition)
→ C[C@@H]1C=C[C@](F)(C2=CC2)C=C1: Ea = 3.08 ± 0.04 eV   ΔE = +1.19 ± 0.03 eV  (addition)


**F.FC1=CC1**
→ FC1(F)CC1: Ea = 1.70 ± 0.02 eV   ΔE = -1.99 ± 0.02 eV  (addition)
→ F[C@H]1C[C@@H]1F: Ea = 2.12 ± 0.02 eV   ΔE = -1.65 ± 0.02 eV  (addition)
→ C/C(F)=C\F: Ea = 2.24 ± 0.02 eV   ΔE = -2.17 ± 0.02 eV
→ CC=C(F)F: Ea = 2.73 ± 0.02 eV   ΔE = -2.39 ± 0.02 eV


**F.NCC1=CC1**
→ NCC1(F)CC1: Ea = 1.61 ± 0.02 eV   ΔE = -1.64 ± 0.02 eV  (addition)
→ NC[C@H]1C[C@@H]1F: Ea = 1.96 ± 0.02 eV   ΔE = -1.48 ± 0.02 eV  (addition)
→ FCC1=CC1.N: Ea = 2.99 ± 0.02 eV   ΔE = +0.18 ± 0.02 eV


**F.SC1=CC1**
→ CC=C=S.F: Ea = 1.34 ± 0.02 eV   ΔE = -1.35 ± 0.02 eV
→ FC1(S)CC1: Ea = 1.62 ± 0.02 eV   ΔE = -1.49 ± 0.02 eV  (addition)
→ F[C@H]1C[C@@H]1S: Ea = 2.01 ± 0.02 eV   ΔE = -1.41 ± 0.02 eV  (addition)
→ C/C(S)=C\F: Ea = 2.48 ± 0.02 eV   ΔE = -1.83 ± 0.02 eV


**C1=C(Cc2ccccc2)C1.F**
→ FC1(Cc2ccccc2)CC1: Ea = 1.67 ± 0.03 eV   ΔE = -1.64 ± 0.03 eV  (addition)
→ F[C@H]1C[C@@H]1Cc1ccccc1: Ea = 1.92 ± 0.03 eV   ΔE = -1.49 ± 0.03 eV  (addition)
→ FC1(CC2=CC2)C=CC=CC1: Ea = 2.56 ± 0.03 eV   ΔE = +0.81 ± 0.03 eV  (addition)


**C1=C(C2CCC2)C1.F**
→ FC1(C2CCC2)CC1: Ea = 1.59 ± 0.03 eV   ΔE = -1.62 ± 0.02 eV  (addition)
→ F[C@H]1C[C@@H]1C1CCC1: Ea = 1.95 ± 0.02 eV   ΔE = -1.47 ± 0.02 eV  (addition)
→ C/C=C(\F)C1CCC1: Ea = 2.08 ± 0.03 eV   ΔE = -2.07 ± 0.02 eV


**COc1ccc(C2=CC2)cc1.F**
→ COc1ccc(C2(F)CC2)cc1: Ea = 1.66 ± 0.04 eV   ΔE = -1.38 ± 0.04 eV  (addition)
→ COc1ccc([C@H]2C[C@@H]2F)cc1: Ea = 2.04 ± 0.04 eV   ΔE = -1.32 ± 0.04 eV  (addition)
→ COC1=CC=C(C2=CC2)CC1F: Ea = 2.71 ± 0.04 eV   ΔE = +0.71 ± 0.04 eV  (addition)
→ COC1=C[C@H](F)[C@@H](C2=CC2)C=C1: Ea = 2.73 ± 0.04 eV   ΔE = +1.07 ± 0.04 eV  (addition)